Loss of acetylene: 5 computed examples (gas phase, electronic energies; products apart; closed-shell steps only; ±0.5 kcal/mol)

(barrier, reaction energy; kcal/mol)
C#CC(O)(CO)OC → C#C.COC(=O)CO: 65, -4
C=CC/C=N/CC(F)F → C#C.C=CNCC(F)F: 70, +42
C=C=C(C=C)C(C)(C)Cl → C#C.CC#CC(C)(C)Cl: 71, +40
C#CC1C=COC=C1 → C#C.C1=CC=COC=1: 81, +66
C#C/C=N\CCCl → C#C.[C-]#[N+]CCCl: 85, +25